Calculated reactions and barriers (electronic energies, gas phase; products apart; ±0.7 kcal/mol)

C/C(=C(\N=C=CF)[OH:3])[NH:1][SH:2] → CC(C(N=C=CF)=[O:3])=[NH:1].[SH2:2] (loss of hydrogen sulfide): broken N1–S2, O3–H4; formed S2–H4; Ea = 34 kcal/mol; ΔE = -3 kcal/mol